Computed reactions, easiest found (gas phase, no zero-point energy; reactants and products apart; closed-shell steps only; from a machine-learned potential, ±2 kJ/mol)

From C[C@H](ONCN)[C@](C)(F)Br
→ Br.C/C(F)=C(/C)ONCN: energy change 98 kJ/mol   barrier 211 kJ/mol  (loss of hydrogen bromide)
→ Br.C=C(F)C(C)ONCN: energy change 101 kJ/mol   barrier 228 kJ/mol  (loss of hydrogen bromide)
→ C=NO[C@@H](C)[C@](C)(F)Br.N: energy change 33 kJ/mol   barrier 249 kJ/mol  (loss of ammonia)
→ C=C(Br)C(C)ONCN.F: energy change 79 kJ/mol   barrier 278 kJ/mol  (loss of hydrogen fluoride)
→ C=CC(C)(F)Br.NCNO: energy change 85 kJ/mol   barrier 316 kJ/mol
From CNN=C=O.NOC1=COC1
→ CN/N=C(/O)C1OC=C1ON: energy change -62 kJ/mol   barrier 133 kJ/mol  (addition)
From C#CCC(N)CC
→ C=C=C.CCC=N: energy change 81 kJ/mol   barrier 214 kJ/mol
→ C/C=C\N.C=C=C: energy change 89 kJ/mol   barrier 251 kJ/mol
→ C#C/C=C/CC.N: energy change 58 kJ/mol   barrier 260 kJ/mol  (loss of ammonia)
→ C=C1CC(CC)N1: energy change -38 kJ/mol   barrier 316 kJ/mol
→ C#CC.CCC=N: energy change 76 kJ/mol   barrier 419 kJ/mol
→ C#CCC=N.CC: energy change 82 kJ/mol   barrier 442 kJ/mol  (loss of ethane)
From FC1(Cl)COC1
→ FC1(CCl)CO1: energy change -16 kJ/mol   barrier 263 kJ/mol
→ Cl.FC1=COC1: energy change 121 kJ/mol   barrier 292 kJ/mol  (loss of hydrogen chloride)
→ ClC1=COC1.F: energy change 83 kJ/mol   barrier 313 kJ/mol  (loss of hydrogen fluoride)
→ FCC1(Cl)CO1: energy change 4 kJ/mol   barrier 330 kJ/mol
→ F[C@H]1CO[C@H]1Cl: energy change -7 kJ/mol   barrier 359 kJ/mol